Loss of isocyanic acid, calculated barrier and reaction energy (electronic energies, gas phase; products apart; closed-shell steps only; ±0.7 kcal/mol)

(barrier, reaction energy; kcal/mol)
NC(O)(CC=O)N=C=O → N=C=O.NC(=O)CC=O: 23.8, -4.8
N#COC(=S)CSN1CN1 → N=C=O.S=C=CSN1CN1: 35.8, -2.1
N[C@]1(N=C=O)CCC[C@H]1F → N=C1CCCC1F.N=C=O: 39.0, 17.0
C/C=C1\OC(=N)OC1O → CCC(=O)C=O.N=C=O: 54.6, -0.7
BC(C)(CCS)C(N)=O → BC(C)CCS.N=C=O: 77.7, 16.4
NC(=O)[C@H]1CCC[C@H]1P(=O)(O)O → N=C=O.O=P(O)(O)C1CCCC1: 90.1, 20.6